Calculated barriers for different R in [R]C1CS1 (gas phase, electronic energies; closed-shell steps only; lowest routes found)

R = methylthio: CSC1CS1 → C=C(S)SC

barrier, kcal/mol
C1CS1 → C=CS: 57.6 ± 2.0
FC1CS1 → C=C(F)S: 58.7 ± 2.0
OCCC1CS1 → C=C(S)CCO: 58.7 ± 2.0
NC(=O)C1CS1 → C=C(S)C(N)=O: 58.9 ± 2.0
ClC1CS1 → C=C(S)Cl: 59.0 ± 2.0
OC1CS1 → C=C(O)S: 59.0 ± 2.0
COCC1CS1 → C=C(S)COC: 59.5 ± 2.0
SC1CS1 → C=C(S)S: 59.6 ± 2.0
CC1CS1 → C=C(C)S: 59.7 ± 2.0
CC(=O)C1CS1 → C=C(S)C(C)=O: 59.7 ± 2.0
CC(=O)NC1CS1 → C=C(S)NC(C)=O: 59.8 ± 2.1
C=CCC1CS1 → C=CCC(=C)S: 59.9 ± 2.0
FCC1CS1 → C=C(S)CF: 59.9 ± 2.0
FC(F)(F)C1CS1 → C=C(S)C(F)(F)F: 59.9 ± 2.1
NCC1CS1 → C=C(S)CN: 60.1 ± 2.0
CC(=O)CC1CS1 → C=C(S)CC(C)=O: 60.1 ± 2.1
OCC1CS1 → C=C(S)CO: 60.1 ± 2.0
N#CCC1CS1 → C=C(S)CC#N: 60.2 ± 2.0
CCC1CS1 → C=C(S)CC: 60.3 ± 2.0
O=C(O)CC1CS1 → C=C(S)CC(=O)O: 60.3 ± 2.1
C1CC1C1CS1 → C=C(S)C1CC1: 60.5 ± 2.0
C1O[C@H]1[C@@H]1CS1 → C=C(S)C1CO1: 60.5 ± 2.1
Nc1ccc(C2CS2)cc1 → C=C(S)c1ccc(N)cc1: 60.6 ± 2.1
c1csc(C2CS2)c1 → C=C(S)c1cccs1: 60.6 ± 2.1
COC1CS1 → C=C(S)OC: 60.7 ± 2.0
c1ccc(CC2CS2)cc1 → C=C(S)Cc1ccccc1: 60.7 ± 2.1
CC(C)C1CS1 → C=C(S)C(C)C: 60.8 ± 2.0
c1coc(C2CS2)c1 → C=C(S)c1ccco1: 60.8 ± 2.1
CC(C)(C)C1CS1 → C=C(S)C(C)(C)C: 60.9 ± 2.1
COc1ccc(C2CS2)cc1 → C=C(S)c1ccc(OC)cc1: 61.0 ± 2.1
Fc1ccc(C2CS2)cc1 → C=C(S)c1ccc(F)cc1: 61.1 ± 2.1
O=[N+]([O-])C1CS1 → C=C(S)[N+](=O)[O-]: 61.1 ± 2.0
NC1CS1 → C=C(N)S: 61.1 ± 2.0
c1ccc(C2CS2)cc1 → C=C(S)c1ccccc1: 61.2 ± 2.1
COC(=O)C1CS1 → C=C(S)C(=O)OC: 61.2 ± 2.1
O=C(O)C1CS1 → C=C(S)C(=O)O: 61.3 ± 2.0
CSC1CS1 → C=C(S)SC: 61.5 ± 2.0
FC(F)(F)OC1CS1 → C=C(S)OC(F)(F)F: 61.6 ± 2.1
c1cc(C2CS2)ccn1 → C=C(S)c1ccncc1: 61.7 ± 2.1
FC(F)(F)c1ccc(C2CS2)cc1 → C=C(S)c1ccc(C(F)(F)F)cc1: 61.7 ± 2.2
N#Cc1ccc(C2CS2)cc1 → C=C(S)c1ccc(C#N)cc1: 61.8 ± 2.1
c1ccc(OC2CS2)cc1 → C=C(S)Oc1ccccc1: 62.4 ± 2.1
CN(C)C1CS1 → C=C(S)N(C)C: 62.7 ± 2.1
CS(=O)(=O)C1CS1 → C=C(S)S(C)(=O)=O: 63.2 ± 2.1